Lowest calculated barriers found (gas phase, no zero-point energy; products apart; closed-shell steps only; machine-learned potential)

From CCC(O)/C=C/C(=O)P(C)C

| product | barrier (kcal/mol) | reaction energy (kcal/mol) |
|---|---|---|
| CC[C@H]1O[C@@H]1CC(=O)P(C)C | 68.4 ± 0.8 | +10.8 ± 0.8 |
| C/C=C/C=C/C(=O)P(C)C.O | 71.7 ± 0.8 | +8.4 ± 0.8 |
| CCC(O)C=C=C(O)P(C)C | 72.6 ± 0.8 | +23.9 ± 0.8 |
| CCC=C=CC(=O)P(C)C.O | 80.6 ± 0.8 | +24.8 ± 0.8 |
| CC.CP(C)C(=O)/C=C/C=O | 97.5 ± 0.8 | +15.4 ± 0.8 |

From CC(Br)(C#CCO)CO

| product | barrier (kcal/mol) | reaction energy (kcal/mol) |
|---|---|---|
| C=O.CC(Br)=C=CCO | 50.3 ± 0.6 | +20.7 ± 0.6 |
| Br.CC(=C=C=CO)CO | 50.3 ± 0.7 | +23.2 ± 0.7 |
| CC(O)(C#CCO)CBr | 56.4 ± 0.6 | +0.3 ± 0.6 |
| C=C=C(O)C(C)(Br)CO | 70.8 ± 0.6 | -2.4 ± 0.6 |
| C[C@]12CO[C@H](CO)[C-]1[Br+]2 | 76.5 ± 0.6 | +37.7 ± 0.6 |
| CC1(Br)CO/C1=C/CO | 78.3 ± 0.7 | -6.8 ± 0.6 |
| CC1=C(Br)C(CO)OC1 | 79.0 ± 0.6 | -24.8 ± 0.6 |
| C#CC(C)(Br)CO.C=O | 85.9 ± 0.6 | +20.3 ± 0.6 |
| C=O.CC(Br)C#CCO | 92.3 ± 2.1 | +22.3 ± 0.6 |

From CC(C)(C)[O+]=S(C)(=O)/C=C/O

| product | barrier (kcal/mol) | reaction energy (kcal/mol) |
|---|---|---|
| CC(C)C[O+]=S(C)(=O)/C=C/O | 29.0 ± 0.8 | +6.0 ± 0.8 |